Calculated reactions, lowest barriers found (gas phase, no zero-point energy; relative to separate molecules; products apart, ions in contact; closed-shell steps only; machine-learned potential)

C/C(F)=C1/CC(CO)OCO1

| product | reaction energy (eV) | barrier (eV) |
|---|---|---|
| C[C@]1(F)CO[C@H](CO)CC1=O | -0.61 ± 0.03 | 3.23 ± 0.09 |
| C/C(F)=C(/C/C=C/O)OCO | +0.58 ± 0.03 | 3.31 ± 0.03 |
| C=C1C/C(=C(/C)F)OCO1.O | +0.58 ± 0.03 | 3.39 ± 0.03 |
| CC(F)=C=CC(CO)OCO | +1.33 ± 0.03 | 3.95 ± 0.03 |
| C/C(F)=C(/CCCO)OC=O | -0.38 ± 0.03 | 4.03 ± 0.03 |

CC(=O)C([O-])C(N)=O

| product | reaction energy (eV) | barrier (eV) |
|---|---|---|
| CC(=O)C(O)C(=N)[O-] | -0.35 ± 0.02 | 0.29 ± 0.02 |
| C[C@]1([O-])O[C@H]1C(N)=O | +0.33 ± 0.02 | 0.39 ± 0.02 |
| C=C([O-])C(O)C(N)=O | -0.17 ± 0.03 | 0.87 ± 0.02 |
| CC(=O)C([O-])C(=N)O | +0.59 ± 0.02 | 2.08 ± 0.02 |
| C/C(O)=C(\[O-])C(N)=O | -0.18 ± 0.02 | 2.77 ± 0.03 |

CC(=O)CC([O-])C(=O)CCC(=O)O

| product | reaction energy (eV) | barrier (eV) |
|---|---|---|
| C=C([O-])CC(O)C(=O)CCC(=O)O | -0.16 ± 0.02 | 0.42 ± 0.02 |
| CC(=O)CC(O)/C([O-])=C\CC(=O)O | -0.18 ± 0.02 | 0.91 ± 0.02 |
| CC(=O)C/C(O)=C(\[O-])CCC(=O)O | +0.03 ± 0.02 | 2.06 ± 0.02 |

C[C@H](Br)[C@@H](O)CO

| product | reaction energy (eV) | barrier (eV) |
|---|---|---|
| Br.C=CC(O)CO | +1.08 ± 0.02 | 2.26 ± 0.02 |
| C/C(Br)=C\CO.O | +0.79 ± 0.02 | 3.20 ± 0.02 |
| C=C(O)C(C)Br.O | +0.46 ± 0.02 | 3.34 ± 0.02 |
| CC(Br)/C=C/O.O | +0.54 ± 0.02 | 3.42 ± 0.02 |
| CC(Br)C(=O)CO.[H][H] | +1.09 ± 0.02 | 3.96 ± 0.02 |
| C=O.CC(Br)CO | +0.98 ± 0.02 | 4.53 ± 0.02 |
| CCBr.O=CCO | +0.76 ± 0.02 | 4.89 ± 0.02 |

O=N[C@H]1C[C@@H]2C=C2O1

| product | reaction energy (eV) | barrier (eV) |
|---|---|---|
| O=NC1CC=C[C]O1 | -0.68 ± 0.03 | 0.63 ± 0.02 |
| O=C=CC1CC=NO1 | -3.61 ± 0.02 | 0.94 ± 0.09 |
| C=C/C=C1/OC=NO1 | -3.45 ± 0.02 | 1.69 ± 0.09 |
| C=C1C=CC(N=O)O1 | -2.82 ± 0.02 | 2.31 ± 0.03 |

CC(=C\F)/C(O)=C\O

| product | reaction energy (eV) | barrier (eV) |
|---|---|---|
| C/C(CF)=C(\O)C=O | -0.64 ± 0.03 | 1.12 ± 0.02 |
| C/C(=C\F)C(=O)CO | -0.63 ± 0.02 | 2.43 ± 0.02 |
| C/C(=C\F)C(O)C=O | -0.37 ± 0.02 | 2.84 ± 0.02 |

CC#CCC(=O)C[O-]

| product | reaction energy (eV) | barrier (eV) |
|---|---|---|
| CC#C/C=C(\[O-])CO | -0.90 ± 0.01 | 0.36 ± 0.01 |
| CC#CC/C([O-])=C\O | +0.08 ± 0.01 | 1.88 ± 0.02 |
| O=C1COC1.[C-]#CC | +1.92 ± 0.02 | 2.57 ± 0.01 |

N=C1C=NO1.NC1NNCS1

| product | reaction energy (eV) | barrier (eV) |
|---|---|---|
| N#C/C=N\O.NC1NNCS1 | -0.91 ± 0.03 | 0.42 ± 0.03 |

CC#CCC(=S)S

| product | reaction energy (eV) | barrier (eV) |
|---|---|---|
| C=C=CC.S=C=S | -0.11 ± 0.02 | 1.61 ± 0.02 |
| Cc1ccc(S)s1 | -1.83 ± 0.02 | 2.07 ± 0.02 |
| CC1=C2CC2(S)S1 | +1.84 ± 0.02 | 2.11 ± 0.03 |
| C=C=C1CC1(S)S | +1.21 ± 0.02 | 2.24 ± 0.02 |
| CC#CC=C(S)S | +0.15 ± 0.02 | 2.32 ± 0.02 |
| C=C=C(C)C(=S)S | -0.15 ± 0.02 | 2.71 ± 0.02 |

C=N/C=C(/BC)CC

| product | reaction energy (eV) | barrier (eV) |
|---|---|---|
| CBC1(CC)C=NC1 | +0.50 ± 0.02 | 2.04 ± 0.02 |
| CBC1C=NCCC1 | -0.57 ± 0.02 | 3.68 ± 0.02 |

CCC([O-])C(=O)Cc1ccc(C(F)(F)F)cc1

| product | reaction energy (eV) | barrier (eV) |
|---|---|---|
| CCC(O)/C([O-])=C/c1ccc(C(F)(F)F)cc1 | -1.17 ± 0.05 | 0.32 ± 0.05 |
| C=C/C([O-])=C/c1ccc(C(F)(F)F)cc1.CO | -0.10 ± 0.05 | 3.90 ± 0.05 |

O=C(O)B1CC1

| product | reaction energy (eV) | barrier (eV) |
|---|---|---|
| [O+]#C[B-]1(O)CC1 | -1.13 ± 0.02 | 0.55 ± 0.02 |
| C=CBC(=O)O | -0.54 ± 0.02 | 2.09 ± 0.02 |